Calculated start, saddle point and product (gas phase, electronic energies; ±2 kJ/mol)

OB(O)C1CS1.[C-]#N → N#C[B-](O)(O)C1CS1 (addition)

13
reactant, positions in Å
C -1.558 0.571 0.566
S -2.296 -0.869 -0.254
C -0.542 -0.396 0.081
B 0.350 0.003 -1.174
O 1.672 0.138 -1.074
O -0.274 0.259 -2.374
H -1.734 0.626 1.630
H -1.674 1.500 0.025
H -0.091 -0.996 0.859
H 2.013 -0.029 -0.134
H -1.206 0.029 -2.288
C 2.405 -0.322 1.564
N 2.523 -0.523 2.713

13
transition state, 51 kJ/mol above the reactant
C -1.496 0.203 0.757
S -2.172 -1.165 -0.234
C -0.440 -0.696 0.266
B 0.535 -0.233 -0.910
O 1.812 -0.735 -1.038
O -0.023 0.299 -2.046
H -1.749 0.169 1.807
H -1.550 1.180 0.299
H -0.048 -1.381 1.008
H 2.262 -0.649 -0.194
H -0.982 0.268 -1.976
C 1.372 1.390 0.728
N 2.068 1.340 1.674

13
product, -14 kJ/mol relative to the reactant
C -1.568 0.243 0.902
S -1.986 -1.210 -0.115
C -0.380 -0.544 0.515
B 0.665 0.045 -0.606
O 1.456 -1.027 -1.214
O -0.010 0.830 -1.611
H -1.934 0.200 1.918
H -1.700 1.185 0.386
H 0.002 -1.186 1.306
H 1.794 -1.614 -0.540
H -0.700 0.274 -1.983
C 1.636 1.066 0.250
N 2.311 1.726 0.928

Changing bonds at start, saddle and product (Å; atoms numbered as listed): B4–C12 3.44, 2.45, 1.65